Calculated reaction path (gas phase, no zero-point energy; ±0.6 kcal/mol)

CC(Cl)C1=CCCS1 → C=CC1=CCCS1.Cl (loss of hydrogen chloride)

Reactant (Å):
C -1.33 -1.13 -1.86
C 0.12 -0.95 -1.47
Cl 1.01 -0.20 -2.85
C 0.35 -0.12 -0.25
C -0.57 0.55 0.46
C -0.00 1.35 1.60
C 1.34 0.70 1.94
S 1.99 0.04 0.37
H -1.40 -1.74 -2.75
H -1.87 -1.62 -1.05
H -1.80 -0.16 -2.06
H 0.61 -1.91 -1.34
H -1.62 0.58 0.20
H -0.66 1.37 2.47
H 0.15 2.39 1.27
H 1.20 -0.13 2.63
H 2.06 1.40 2.36

Transition state (Å), 54 kcal/mol above it:
C -1.30 -1.29 -1.78
C 0.02 -1.06 -1.31
Cl -0.21 1.17 -2.99
C 0.34 -0.36 -0.12
C -0.52 0.43 0.56
C 0.13 1.26 1.62
C 1.39 0.49 2.03
S 2.00 -0.29 0.49
H -1.39 -2.10 -2.49
H -2.10 -1.22 -1.06
H -1.28 -0.30 -2.44
H 0.85 -1.41 -1.91
H -1.55 0.57 0.26
H -0.52 1.46 2.47
H 0.40 2.22 1.17
H 1.15 -0.29 2.74
H 2.17 1.13 2.43

Product (Å), at 15 kcal/mol:
C -1.16 -1.68 -1.62
C 0.07 -1.28 -1.26
Cl -1.40 1.71 -2.98
C 0.36 -0.44 -0.11
C -0.43 0.47 0.48
C 0.22 1.27 1.56
C 1.40 0.43 2.05
S 1.98 -0.52 0.61
H -1.31 -2.28 -2.50
H -2.03 -1.41 -1.04
H -1.01 0.57 -2.55
H 0.92 -1.60 -1.85
H -1.43 0.70 0.11
H -0.45 1.50 2.39
H 0.57 2.22 1.15
H 1.08 -0.28 2.81
H 2.22 1.02 2.44

Changing bonds at start, saddle and product (Å; atoms numbered as listed): C1–H11 1.09, 1.19, 2.43; C2–Cl3 1.81, 2.81, 3.75; Cl3–H11 2.92, 1.90, 1.28


CC[C@H](C(=O)F)[C@]1(C)CS1 → CC/C=C(\C)CSC(=O)F

Reactant (Å):
C -1.84 0.99 -0.51
C -1.23 -0.38 -0.76
C 0.30 -0.33 -0.79
C 0.83 -1.66 -1.26
O 1.26 -1.94 -2.32
F 0.73 -2.61 -0.30
C 0.92 0.12 0.53
C 0.39 -0.49 1.81
C 1.35 1.54 0.58
S 2.73 0.37 0.45
H -1.53 1.70 -1.27
H -1.54 1.39 0.46
H -2.93 0.94 -0.52
H -1.56 -1.09 -0.01
H -1.58 -0.76 -1.73
H 0.62 0.37 -1.57
H -0.67 -0.25 1.94
H 0.94 -0.08 2.65
H 0.51 -1.57 1.81
H 1.19 2.16 -0.29
H 1.27 2.05 1.54

Transition state (Å), 53 kcal/mol above it:
C -2.43 0.15 -0.62
C -1.20 -0.76 -0.61
C 0.09 0.03 -0.63
C 1.45 -0.99 -1.01
O 1.72 -1.07 -2.18
F 1.14 -2.17 -0.31
C 0.64 0.59 0.56
C 0.21 0.23 1.93
C 1.87 1.35 0.32
S 2.82 -0.21 0.21
H -2.43 0.79 -1.49
H -2.45 0.79 0.27
H -3.34 -0.44 -0.63
H -1.22 -1.43 0.24
H -1.21 -1.40 -1.50
H 0.15 0.72 -1.47
H -0.73 0.75 2.13
H 0.95 0.52 2.67
H 0.01 -0.84 2.00
H 1.89 1.92 -0.61
H 2.24 1.91 1.17

Product (Å), at 1 kcal/mol:
C -2.71 1.22 -0.63
C -1.91 -0.05 -0.34
C -0.44 0.18 -0.44
C 2.72 -1.65 -1.21
O 2.09 -1.22 -2.11
F 3.39 -2.81 -1.30
C 0.46 0.17 0.55
C 0.18 -0.12 1.99
C 1.89 0.47 0.24
S 2.98 -0.98 0.38
H -2.45 1.61 -1.62
H -2.48 1.99 0.10
H -3.78 1.03 -0.61
H -2.18 -0.43 0.65
H -2.20 -0.83 -1.06
H -0.08 0.41 -1.44
H -0.87 -0.36 2.17
H 0.45 0.73 2.61
H 0.78 -0.97 2.33
H 2.02 0.86 -0.77
H 2.31 1.19 0.95

Changing bonds at start, saddle and product (Å; atoms numbered as listed): C3–C4 1.50, 1.74, 3.73; C7–S10 1.83, 2.34, 2.77; C4–S10 3.26, 1.99, 1.74


C=C(C)COC(=C)O → C=C(C)CCC(=O)O ([3,3] sigmatropic shift)

Reactant (Å):
C -1.72 -0.98 -0.71
C -1.06 0.17 -0.59
C -0.61 0.99 -1.76
C -0.73 0.71 0.76
O 0.69 0.86 0.94
C 1.35 -0.33 1.08
C 2.21 -0.79 0.19
O 1.08 -0.99 2.24
H -2.01 -1.56 0.16
H -1.97 -1.39 -1.68
H -0.86 0.50 -2.70
H -1.08 1.97 -1.74
H 0.47 1.15 -1.72
H -1.15 0.08 1.55
H -1.12 1.73 0.89
H 2.34 -0.27 -0.75
H 2.78 -1.68 0.39
H 0.87 -0.33 2.91

Transition state (Å), 20 kcal/mol above it:
C -0.83 -1.00 -0.59
C -0.95 0.36 -0.55
C -0.65 1.20 -1.76
C -0.92 0.96 0.72
O 0.88 0.80 1.18
C 1.17 -0.45 1.14
C 1.46 -1.13 -0.01
O 0.92 -1.18 2.27
H -1.09 -1.60 0.28
H -0.74 -1.53 -1.52
H -0.83 0.64 -2.68
H -1.27 2.09 -1.79
H 0.39 1.52 -1.76
H -1.31 0.40 1.56
H -0.97 2.04 0.81
H 1.74 -0.56 -0.88
H 1.70 -2.18 0.03
H 0.77 -0.55 2.98

Product (Å), at -38 kcal/mol:
C -0.36 -1.06 -0.39
C -0.99 0.31 -0.42
C -0.56 1.22 -1.53
C -1.87 0.68 0.51
O 2.19 0.76 1.09
C 1.54 -0.25 1.05
C 1.16 -1.01 -0.19
O 1.03 -0.82 2.16
H -0.80 -1.65 0.41
H -0.55 -1.58 -1.33
H -0.72 0.75 -2.50
H -1.12 2.15 -1.51
H 0.50 1.46 -1.46
H -2.16 0.01 1.31
H -2.33 1.66 0.48
H 1.66 -0.52 -1.03
H 1.55 -2.02 -0.10
H 1.30 -0.26 2.90

Bond lengths, start to saddle to product (Å; atoms in order): C4–O5 1.44, 1.86, 4.11; C1–C7 4.04, 2.37, 1.54